Calculated relative energies of isomers, kJ/mol (electronic energies, gas phase; best shapes found)

CCC1C=[N+]([S-])/C1=C\N  0
CCC(=C=CN)/C=N/S  7 ± 3
CCC1=C(C=N)N(S)C1  23 ± 3
CCC1=CN(S)/C1=C\N  37 ± 3
CCC1=CN=C1C(N)S  106 ± 3
CCC1=C[N+]([S-])=C1CN  127 ± 3

CSCCN(C)CO  0
CN(C)CCS(C)=O  62 ± 2
CSCC[N+](C)(C)[O-]  183 ± 2
CO[N+](C)(C)CC[S-]  302 ± 2
[CH2-][N+](C)(O)CCSC  349 ± 2

CC1(F)N2CCCP21  0
C=PCC/N=C(\C)F  38 ± 2
C=NC(C)(F)P1CC1  50 ± 2
C=NC(C)(F)/P=C\C  72 ± 2

N=CC#CCOCCC(=O)F  0
FC12CCOCC(=C=CN1)O2  84 ± 3
[O-]C1=C=C/[NH+]=C(/F)CCOC1  146 ± 3

O=C1SN/C1=N/CS  0
O=C1SCN2SNC12  37 ± 3
N=C1C(=O)[SH+]CN1[S-]  151 ± 2
N=C(C#[O+])N([S-])CS  154 ± 9
O=CC12N[S+]1N2C[S-]  188 ± 2
O=[C-]C12N[S+]1N2CS  211 ± 2

CCC(C)CC(=O)Cl  0
C[C@H]1CCO[C@@H](Cl)C1  35 ± 2
C=C[C@H](C)C[C@@H](O)Cl  78 ± 2
CC(/C=C\Cl)CCO  95 ± 2
CC(/C=C/Cl)CCO  100 ± 2